Easiest reactions found, calculated (gas phase, no zero-point energy; products apart; closed-shell steps only; ±0.6 kcal/mol)

{"reactant": "[BH3-]OC(=[OH+])CB(O)O", "reactions_kcal_mol": [{"product": "BOC(O)CB(O)O", "barrier": 27.0, "reaction_energy": -14.3, "type": "[1,3] hydrogen shift"}, {"product": "BOC(=C)O.OBO", "barrier": 37.4, "reaction_energy": 21.7}, {"product": "[BH3-][O+](B(O)O)C(=C)O", "barrier": 41.1, "reaction_energy": 13.7, "type": "[1,3] shift of a group"}, {"product": "BOC(=C)O.O=BO.[H][H]", "barrier": 50.5, "reaction_energy": 50.0}, {"product": "[BH3-][OH+]C1(O)CB(O)O1", "barrier": 62.1, "reaction_energy": 39.5}, {"product": "[BH3-][OH+]/C(O)=C\\B(O)O", "barrier": 73.9, "reaction_energy": 27.1, "type": "[1,3] hydrogen shift"}]}

{"reactant": "C#CB(NN)S[SiH2]C", "reactions_kcal_mol": [{"product": "C[SiH2]/C=C1\\SB1NN", "barrier": 51.8, "reaction_energy": 19.8}, {"product": "C=C1B(NN)S[SiH]1C", "barrier": 54.2, "reaction_energy": -19.9}]}